[R]CC(=O)F with hydroxyborane (addition): calculated barriers for 10 substituents R (gas phase, electronic energies; relative to separate molecules; lowest routes found; from a machine-learned potential)

R = bromo: BO.O=C(F)CBr → BOC(O)(F)CBr

barrier, reaction energy (kcal/mol)
- bromo  40.8 ± 0.5  -5.9 ± 0.5
- chloro  40.8 ± 0.5  -6.0 ± 0.5
- 2-furyl  41.2 ± 0.8  -5.3 ± 0.8
- 4-fluorophenyl  41.2 ± 0.9  -5.2 ± 0.9
- fluoro  41.5 ± 0.5  -5.1 ± 0.5
- H  42.4 ± 0.4  -3.2 ± 0.4
- dimethylamino  42.7 ± 0.6  -5.9 ± 0.6
- trifluoromethoxy  43.6 ± 0.8  -5.9 ± 0.8
- methoxymethyl  43.6 ± 0.6  -0.6 ± 0.6
- difluoromethyl  44.8 ± 0.6  -3.5 ± 0.6